Computed barriers and reaction energies (gas phase, electronic energies; reactants and products apart; closed-shell steps only; ±0.6 kcal/mol)

reactant: N[C@:1]1([OH:2])[C@@H:3]([Br:4])[C@:5]1(Br)N=O
product: N[C:1](=[O:2])/[CH:3]=[C:5](\Br)N=O.[BrH:4]
bonds: broken C1-C5, O2-H6, C3-Br4; formed Br4-H6
reaction energy: -15 kcal/mol
barrier: 1 kcal/mol

---

reactant: CP1[CH:1]=N[CH:2]1S.C[SiH2][C:3](N)=[O:4]
product: C[SiH2][C@:3](N)([C@H:1]1N=[C:2](S)P1C)[OH:4]
bonds: broken C2-H5; formed C1-C3, H5-O4
reaction energy: -9 kcal/mol
barrier: 43 kcal/mol

---

reactant: CC(C)(CC(C=[NH:2])=[CH2:1])[C:3](C)=[O:4]
product: CC1(C)CC2=C[NH:2][C:3]1(C)[O:4][CH2:1]2
bonds: formed C1-O4, N2-C3
reaction energy: 43 kcal/mol
barrier: 52 kcal/mol

reactant: CC(=O)C(C)(CC(C=[NH:2])=[CH2:1])[CH3:3]
product: CC(=O)C1(C)C/C(=C/[NH2:2])[CH2:1][CH2:3]1
bonds: broken C3-H4; formed C1-C3, N2-H4
reaction energy: -12 kcal/mol
barrier: 76 kcal/mol

reactant: C=[C:1](CC(C)(C)C(C)=O)[CH:2]=[NH:3]
product: C=[CH:1]CC(C)(C)C(C)=O.[CH:2]#[N:3]
bonds: broken C1-C2, N3-H4; formed C1-H4
reaction energy: 15 kcal/mol
barrier: 108 kcal/mol

---

reactant: C[C@@H](N)[C@@:1](C(=O)O)([NH2:2])[F:3]
product: CC(N)[C:1](C(=O)O)=[NH:2].[FH:3]
bonds: broken C1-F3, N2-H4; formed F3-H4
reaction energy: 12 kcal/mol
barrier: 46 kcal/mol

reactant: C[C@@H:1](N)[C@:2](N)(C(=O)O)[F:3]
product: C/[C:1](N)=[C:2](\N)C(=O)O.[FH:3]
bonds: broken C1-H4, C2-F3; formed F3-H4
reaction energy: 2 kcal/mol
barrier: 47 kcal/mol

reactant: C[C@H]([C@@](N)(F)[C:2](O)=[O:3])[NH2:1]
product: C[C@@H]1[C@@](N)(F)[C:2](O)([OH:3])[NH:1]1
bonds: broken N1-H4; formed N1-C2, O3-H4
reaction energy: 19 kcal/mol
barrier: 55 kcal/mol

reactant: N[C@H:2]([CH3:1])[C@@:3](N)(F)C(O)=[O:4]
product: N[C:3](F)=C(O)[OH:4].N[CH:2]=[CH2:1]
bonds: broken C1-H5, C2-C3; formed O4-H5
reaction energy: 51 kcal/mol
barrier: 63 kcal/mol

reactant: N[C@](F)(C(=O)O)[C@@H:2]([CH3:1])[NH2:3]
product: NC(F)(C(=O)O)[CH:2]=[CH2:1].[NH3:3]
bonds: broken C1-H4, C2-N3; formed N3-H4
reaction energy: 22 kcal/mol
barrier: 71 kcal/mol

---

reactant: C/N=C(/Cl)[O:1][N:2]=[C:3](C)[CH3:4]
product: C/N=C(/Cl)[O:1]/[C:3](C)=[N:2]/[CH3:4]
bonds: broken O1-N2, C3-C4; formed O1-C3, N2-C4
reaction energy: -25 kcal/mol
barrier: 63 kcal/mol

---

reactant: C[N:1]1[NH:2]C=C[CH2:3][C:4]1=O
product: C(C=[CH2:3])=[NH:2].C[N:1]=[C:4]=O
bonds: broken N1-N2, C3-C4
reaction energy: 5 kcal/mol
barrier: 53 kcal/mol

reactant: CN1NC=C[CH2:1]C1=[O:2]
product: CN1NC=C[CH:1]=C1[OH:2]
bonds: broken C1-H3; formed O2-H3
reaction energy: 19 kcal/mol
barrier: 64 kcal/mol

reactant: C[N:1]1NC=C[CH2:2]C1=O
product: C[NH+:1]1NC=C[CH:2]=C1[O-]
bonds: broken C2-H3; formed N1-H3
reaction energy: 30 kcal/mol
barrier: 71 kcal/mol

reactant: CN1[NH:1]C=CC[C:2]1=[O:3]
product: CN1[N:1]2C=CC[C:2]12[OH:3]
bonds: broken N1-H4; formed N1-C2, O3-H4
reaction energy: 30 kcal/mol
barrier: 76 kcal/mol

reactant: O=C1CC=C[NH:3][N:2]1[CH3:1]
product: O=C(C/C=C\[NH2:3])[N:2]=[CH2:1]
bonds: broken C1-H4, N2-N3; formed N3-H4
reaction energy: -5 kcal/mol
barrier: 80 kcal/mol